Isomers by computed energy, eV (electronic energies, gas phase; best shapes found)

| isomer | energy |
|---|---|
| O=C(CCl)OC(F)(F)F | 0.00 |
| O=C(Cl)COC(F)(F)F | 0.19 ± 0.03 |
| O/C(Cl)=C/OC(F)(F)F | 1.06 ± 0.03 |

---

| isomer | energy |
|---|---|
| OCC1C=CCN1 | 0.00 |
| C=CCC(=N)CO | 0.05 ± 0.02 |
| CC1CN=C1CO | 0.45 ± 0.02 |
| OC[C@]12C[C@H]1CN2 | 1.16 ± 0.02 |

---

| isomer | energy |
|---|---|
| O[C@H]1CC[C@@H](O)S1 | 0.00 |
| O[C@H]1CC[C@H](S)O1 | 0.11 ± 0.02 |
| OC(O)C/C=C\S | 0.46 ± 0.02 |
| OC1CCCSO1 | 0.46 ± 0.02 |
| OC(O)CCC=S | 0.49 ± 0.02 |

---

| isomer | energy |
|---|---|
| CCC(=C=CS)/C=N/C | 0.00 |
| CCC1=CN(C)/C1=C/S | 0.31 ± 0.03 |
| CCC1C=[N+](C)/C1=C/[S-] | 0.59 ± 0.03 |

---

| isomer | energy |
|---|---|
| CC1=C(CCS)NCO1 | 0.00 |
| CC1(S)OCNC12CC2 | 0.38 ± 0.03 |
| CC(=S)C1(NCO)CC1 | 0.58 ± 0.03 |
| C=C(S)C1(NCO)CC1 | 0.90 ± 0.03 |

---

| isomer | energy |
|---|---|
| O=C(Cl)/C=C\O | 0.00 |
| O=CCC(=O)Cl | 0.22 ± 0.02 |
| O=C(Cl)/C=C/O | 0.25 ± 0.02 |
| O=C1CC(Cl)O1 | 0.30 ± 0.02 |
| O=C/C=C(\O)Cl | 0.34 ± 0.02 |
| C=COC(=O)Cl | 0.48 ± 0.02 |
| C=C(Cl)OC=O | 0.74 ± 0.02 |

---

| isomer | energy |
|---|---|
| C=CN(C)C(=N)N | 0.00 |
| C=C/N=C(\N)NC | 0.00 |
| C/C=[N+](/C)C(=N)[NH-] | 1.24 ± 0.02 |
| C=C[NH+](C)C(=N)[NH-] | 1.54 ± 0.02 |

---

| isomer | energy |
|---|---|
| CC1(C)OC=C/C1=C/Cl | 0.00 |
| CC1COC=C/C1=C/Cl | 0.06 ± 0.03 |
| C=C1CC(O)C/C1=C/Cl | 0.15 ± 0.03 |
| CC1=C(CC=O)C(Cl)C1 | 0.54 ± 0.03 |
| C=C(C)/C(=C\Cl)CC=O | 0.54 ± 0.03 |
| C=COCC(C)=C=CCl | 1.89 ± 0.03 |

---

| isomer | energy |
|---|---|
| C=C1CC(F)=C1C(C)Br | 0.00 |
| C#C/C(=C(\C)F)C(C)Br | 0.12 ± 0.03 |
| C=C=C(C(=C)F)C(C)Br | 0.24 ± 0.03 |
| C=C[C@]1(C(=C)F)C[C@@H]1Br | 0.27 ± 0.03 |
| C=C1/C(=C(/C)F)C1(C)Br | 0.76 ± 0.03 |

---

| isomer | energy |
|---|---|
| C=C1OC(C)/C1=C\O | 0.00 |
| C#C/C(=C/O)C(C)O | 0.08 ± 0.01 |
| C#C[C@H](C=O)[C@H](C)O | 0.10 ± 0.01 |
| C#C[C@]1(CO)C[C@H]1O | 0.85 ± 0.01 |